Calculated reactions, lowest barriers found (gas phase, no zero-point energy; products apart; closed-shell steps only; ±0.5 kcal/mol)

Reactions of CC(C)(C)C(NCC#N)C(=O)O
- C=C(C)C.N#CCNC=C(O)O: ΔE 46 kcal/mol   barrier 64 kcal/mol
- CC(C)(C)/C=N/CC#N.O.[C-]#[O+]: ΔE 30 kcal/mol   barrier 70 kcal/mol
- CC(C)(C)C(NCC#N)=C(O)O: ΔE 25 kcal/mol   barrier 79 kcal/mol
- CC(C)C.N#CC/N=C/C(=O)O: ΔE 24 kcal/mol   barrier 107 kcal/mol
Reactions of NC(N[SiH3])C(=O)O
- N.O=C(O)/C=N/[SiH3]: ΔE 21 kcal/mol   barrier 48 kcal/mol
- N[C@@H]1N[SiH2]O[C@@H]1O: ΔE -23 kcal/mol   barrier 54 kcal/mol
- NC(C=O)N[SiH2]O: ΔE -21 kcal/mol   barrier 57 kcal/mol
- N=CC(=O)O.N[SiH3]: ΔE 16 kcal/mol   barrier 59 kcal/mol
- NC1N([SiH3])C1(O)O: ΔE 34 kcal/mol   barrier 60 kcal/mol